Calculated relative energies of isomers, kJ/mol (electronic energies, gas phase; best shapes found; machine-learned potential, ±2 kJ/mol)

| isomer | energy |
|---|---|
| N=CC(C=O)ON=O | 0 |
| O=C/C=C\N[N+](=O)[O-] | 1 |
| O=[N+]([O-])/N=C/C=C\O | 13 |
| O=C/C=C\N=[N+](/[O-])O | 55 |

| isomer | energy |
|---|---|
| CC1=CCCCN1 | 0 |
| C/C=C1/CCCN1 | 21 |
| CC#CCCCN | 131 |

| isomer | energy |
|---|---|
| C/C(C(=O)F)=C(\O)CCBr | 0 |
| C[C@@H]1C(=O)CCO[C@]1(F)Br | 23 |
| CC1=C(O)CCOC1(F)Br | 50 |
| CC1=C(Br)OCCC1(O)F | 57 |
| CCOC(F)(Br)C(C)=C=O | 121 |

| isomer | energy |
|---|---|
| CN(C)C(C)(C)C=O | 0 |
| CN(C)C1OC1(C)C | 52 |
| [CH]N(C)C(C)(C)CO | 142 |
| C[NH+](C)C(C)(C)[C-]=O | 225 |